Retro-[3+2] cycloaddition: 4 computed examples (gas phase, electronic energies; products apart; ±0.6 kcal/mol)

(reaction energy; kcal/mol)
- S=C1CSNO1 → C=S=N.O=C=S: -23
- CC1(C)CNON1 → C=N.CC(C)=[NH+][O-]: 0
- C[C@@H](Br)[C@@]1(N)C=C(Br)[C]O1 → CC(Br)/C(N)=C/[C]Br.[C-]#[O+]: +2
- N/C(Cl)=N/Cc1noc(=O)o1 → N/C(Cl)=N/CC#[N+][O-].O=C=O: +21